Isomers, calculated energies in eV (electronic energies, gas phase; best shapes found; ±0.03 eV)

| isomer | energy |
|---|---|
| CC(=O)NCPCN | 0.00 |
| C/C(O)=N\CPCN | 0.73 |
| C=C(O)NCPCN | 1.30 |

| isomer | energy |
|---|---|
| CCC/C=P/CS(C)(=O)=O | 0.00 |
| CS(=O)(=O)CPC1CCC1 | 0.25 |
| C=S(C)(=O)OPC1CCC1 | 1.99 |
| C=S(=O)(O)CPC1CCC1 | 2.31 |